Calculated reactions (gas phase, electronic energies; reactants and products apart)

reactant: COc1cc(CN)[nH:1][n:2]1
product: COc1cc(CN)[n:1][nH:2]1
bonds: broken N1-H3; formed N2-H3
reaction energy: 15 ± 3 kJ/mol
barrier: 214 ± 3 kJ/mol

reactant: COc1c[c:1](CN)[nH:2]n1
product: COC1=C[CH:1](CN)[N:2]=N1
bonds: broken N2-H3; formed C1-H3
reaction energy: 117 ± 3 kJ/mol
barrier: 225 ± 3 kJ/mol

reactant: COc1c[c:1]([CH2:2][NH2:3])[nH]n1
product: COc1c[cH:1][nH]n1.[CH2:2]=[NH:3]
bonds: broken C1-C2, N3-H4; formed C1-H4
reaction energy: 107 ± 3 kJ/mol
barrier: 452 ± 3 kJ/mol

reactant: COc1c[c:1]([CH2:3]N)[nH:2]n1
product: CO/C(=C/[CH:1]=[CH:3]\N)N=[NH:2]
bonds: broken C1-N2, C3-H4; formed C1-H4
reaction energy: 176 ± 3 kJ/mol
barrier: 454 ± 3 kJ/mol

---

reactant: C#CN=[C:1]=C=S.C[C@@H]1C([PH2:2])[C@H]1C
product: C#C[N-][C:1](C#[S+])=[PH2:2]C1[C@@H](C)[C@@H]1C
bonds: formed C1-P2
reaction energy: -33 ± 9 kJ/mol
barrier: 24 ± 9 kJ/mol